Calculated reactions and barriers (electronic energies, gas phase; relative to separate molecules; from a machine-learned potential, ±3 kJ/mol)

reactant: C(=[CH2:3])[OH:4].CS(=O)C[N:1]=[C:2]=O
product: CS(=O)C[NH:1][C:2](=O)[CH2:3]C=[O:4]
bonds: broken O4-H5; formed N1-H5, C2-C3
reaction energy: -114 kJ/mol
barrier: 141 kJ/mol

reactant: CS(=O)[CH2:1]N=[C:2]=O.O[CH:4]=[CH2:3]
product: CS(=O)/[CH:1]=N\[C:2](=O)[CH2:3][CH2:4]O
bonds: broken C1-H5; formed C2-C3, H5-C4
reaction energy: -32 kJ/mol
barrier: 150 kJ/mol

reactant: CS(=O)[CH2:1]N=[C:2]=O.O[CH:4]=[CH2:3]
product: CS(=O)/[CH:1]=N\[C:2](=O)[CH:4](O)[CH3:3]
bonds: broken C1-H5; formed C2-C4, H5-C3
reaction energy: -48 kJ/mol
barrier: 188 kJ/mol

reactant: CS([CH2:1]N=C=O)=[O:2].O[CH:4]=[CH2:3]
product: C[S+](/[CH:1]=N\[C-]=O)[O:2][CH:4](O)[CH3:3]
bonds: broken C1-H5; formed O2-C4, H5-C3
reaction energy: 32 kJ/mol
barrier: 210 kJ/mol

reactant: CS([CH2:1]N=C=O)=[O:2].O[CH:4]=[CH2:3]
product: C[S+](/[CH:1]=N/[C-]=O)[O:2][CH:4](O)[CH3:3]
bonds: broken C1-H5; formed O2-C4, H5-C3
reaction energy: 20 kJ/mol
barrier: 244 kJ/mol